[1,5] hydrogen shift, calculated (electronic energies, gas phase; closed-shell steps only; from a machine-learned potential)

barrier in kcal/mol
- C[C@]1(F)C[C@@H](N)C(O)=C1C=O → C[C@]1(F)C[C@@H](N)C(=O)/C1=C\O: 6 ± 1
- C=C=C(C)C1=C(S)C1C → C=C/C(C)=C1\C(=S)C1C: 21 ± 1
- C/C=C(\C=O)CCl → C=C/C(=C\O)CCl: 33 ± 1
- CC(C)(C=N)C1=C(Br)N1 → CC(C)(C=[NH2+])C1=C(Br)[N-]1: 35 ± 1
- C=C1CC(C)C/C1=C/C → C=CC1=C(C)CC(C)C1: 36 ± 1
- CC1=CC(F)C(F)=N1 → CC1=NC(F)C(F)=C1: 37 ± 1
- CC1=CC(F)C(F)=N1 → CC1=NC(F)=C(F)C1: 38 ± 1
- COC1=NC(SC)C=C1N → COC1=C(N)CC(SC)=N1: 39 ± 1
- CC(S)NC=C(N)N → CC([S-])/[NH+]=C\C(N)N: 39 ± 1
- C=C=CC(=C=C(S)CC)SC → C#C/C=C(\C=C(/S)CC)SC: 40 ± 1
- C/C=C(CC)\N=C(\C)Br → C=C/C(CC)=N\C(C)Br: 43 ± 1
- CCCC(=N)C(Br)C(N)=O → CCCC(=[NH2+])C(Br)C(=N)[O-]: 44 ± 1
- Cc1cc[nH]c1C=N → CC1=CCN=C1C=N: 52 ± 1
- N#C/C=N\C1CO1 → N=C=C/N=C1\CO1: 64 ± 1
- C=C=C1N=NC(C)S1 → C=Cc1nnc(C)s1: 68 ± 1
- C=N/N=C(\C)[C@H]1C[C@@H]1NC → C=C(/N=N/C)[C@H]1C[C@@H]1NC: 69 ± 2
- BrC1=NC2=CNC2=N1 → BrC1=NC2=C(N=C2)N1: 71 ± 1
- CCC1CC=C1C#CCl → CCC1C=CC1=C=CCl: 79 ± 1